[1,3] hydrogen shift, calculated barrier and reaction energy (gas phase, no zero-point energy; closed-shell steps only)

barrier, reaction energy in kJ/mol
C[C@@H](S)[C@H](C)[C@@](C)(Cl)C(O)=S>>C[C@@H](S)[C@H](C)[C@@](C)(Cl)C(=O)S  129 ± 3  -18 ± 3
COC([O-])CCl>>COC(O)[CH-]Cl  171 ± 2  113 ± 2
C/C=C(/O)C#CC(C)F>>CCC(=O)C#CC(C)F  257 ± 3  -35 ± 3
C=C(P)C1(Br)CCSS1>>CC(=P)C1(Br)CCSS1  275 ± 3  -13 ± 3
CSN1OC(=O)CC1=O>>CSn1oc(O)cc1=O  310 ± 3  49 ± 3
O=C1CC1>>OC1=CC1  350 ± 1  93 ± 1
O=C1CC1C(F)(F)F>>OC1=C(C(F)(F)F)C1  360 ± 9  92 ± 2